Calculated start, saddle point and product (gas phase, no zero-point energy; machine-learned potential, ±0.6 kcal/mol)

C[C@]12C[C@H]1N2OCF → CC1=NC(OCF)C1

16
reactant, positions in Å
C 1.30 -0.67 1.44
C 0.05 -0.03 0.96
C -1.27 0.35 1.55
C -1.14 -0.29 0.20
N -0.17 0.72 -0.29
O 0.65 0.02 -1.28
C 0.42 0.60 -2.50
F -0.79 0.17 -3.02
H 1.05 -1.48 2.13
H 1.85 -1.09 0.60
H 1.92 0.05 1.96
H -1.61 -0.30 2.34
H -1.56 1.39 1.62
H -1.60 -1.07 -0.38
H 0.36 1.69 -2.42
H 1.21 0.27 -3.17

16
transition state, 27.5 kcal/mol above the reactant
C 1.31 -0.07 1.54
C 0.04 0.54 1.12
C -1.38 0.31 1.54
C -1.21 0.32 0.06
N -0.15 1.17 -0.08
O 0.84 -0.48 -1.26
C 0.54 -0.31 -2.53
F -0.92 -0.26 -2.73
H 1.15 -0.85 2.29
H 1.81 -0.46 0.65
H 1.93 0.71 1.98
H -1.62 -0.63 2.04
H -1.87 1.18 1.96
H -1.51 -0.36 -0.72
H 0.87 0.65 -2.95
H 0.84 -1.15 -3.17

16
product, -65.0 kcal/mol relative to the reactant
C 1.94 0.72 1.78
C 0.80 0.41 0.90
C -0.60 -0.07 1.16
C -0.70 0.15 -0.36
N 0.74 0.52 -0.39
O -1.01 -1.02 -1.06
C -0.92 -0.87 -2.43
F -2.01 -0.15 -2.90
H 2.20 -0.15 2.39
H 2.81 1.01 1.19
H 1.68 1.53 2.47
H -0.68 -1.12 1.45
H -1.24 0.54 1.80
H -1.33 0.98 -0.68
H -0.03 -0.31 -2.71
H -0.96 -1.86 -2.87

Bond lengths, start to saddle to product (Å; atoms in order): C2–C4 1.44, 1.65, 1.97; N5–O6 1.46, 2.26, 2.43; C4–O6 2.35, 2.58, 1.40


CC(=C=O)C1(CF)CC1 → CC1=C(CF)CCC1=O ([1,3] shift of a group)

18
reactant, positions in Å
C -1.35 -1.26 -1.09
C -0.85 -0.62 0.17
C -1.46 -0.82 1.32
O -1.99 -1.02 2.34
C 0.32 0.30 0.15
C 0.12 1.60 -0.56
F -0.80 2.38 0.10
C 1.26 0.32 1.33
C 1.70 -0.31 0.04
H -2.17 -1.94 -0.90
H -0.55 -1.82 -1.58
H -1.71 -0.51 -1.80
H -0.25 1.44 -1.58
H 1.06 2.16 -0.61
H 1.05 -0.34 2.16
H 1.69 1.27 1.60
H 2.44 0.21 -0.56
H 1.75 -1.39 -0.00

18
transition state, 48.6 kcal/mol above the reactant
C -1.87 -1.01 -0.90
C -0.80 -0.59 0.06
C -0.77 -0.68 1.40
O -1.29 -0.78 2.47
C 0.40 0.17 -0.23
C 0.34 1.45 -0.99
F -0.92 2.00 -1.01
C 1.18 -0.01 1.53
C 1.74 -0.29 0.17
H -2.76 -1.32 -0.35
H -1.56 -1.83 -1.54
H -2.15 -0.16 -1.53
H 0.65 1.27 -2.02
H 1.03 2.17 -0.54
H 1.26 -0.77 2.29
H 1.27 1.01 1.89
H 2.56 0.35 -0.16
H 1.94 -1.34 -0.02

18
product, -35.4 kcal/mol relative to the reactant
C -2.18 -0.12 -0.34
C -0.76 -0.14 0.15
C -0.45 -0.64 1.51
O -1.26 -1.03 2.32
C 0.38 0.23 -0.45
C 0.60 0.77 -1.81
F -0.56 0.84 -2.55
C 1.05 -0.59 1.71
C 1.60 0.04 0.43
H -2.84 -0.21 0.51
H -2.37 -0.97 -1.00
H -2.40 0.78 -0.89
H 1.31 0.14 -2.35
H 1.03 1.78 -1.75
H 1.42 -1.60 1.87
H 1.28 -0.02 2.61
H 2.08 1.00 0.62
H 2.34 -0.59 -0.06

Changing bonds at start, saddle and product (Å; atoms numbered as listed): C5–C8 1.50, 1.93, 2.40; C3–C8 2.96, 2.07, 1.52


CO[C@@H]1C(F)=N[C@H]1C → C/C=N/C(F)=C/OC (ring opening)

16
reactant, positions in Å
C 2.05 -0.64 -0.77
O 1.51 -0.70 0.54
C 0.43 0.17 0.67
C -0.32 0.06 1.95
F 0.08 0.26 3.19
N -1.49 -0.25 1.56
C -0.96 -0.28 0.14
C -1.70 0.65 -0.79
H 2.89 -1.33 -0.81
H 2.40 0.37 -1.00
H 1.31 -0.93 -1.52
H 0.69 1.19 0.39
H -0.94 -1.31 -0.22
H -1.68 1.67 -0.41
H -2.74 0.35 -0.88
H -1.25 0.64 -1.78

16
transition state, 29.7 kcal/mol above the reactant
C 2.71 -0.17 -0.41
O 1.80 -0.68 0.55
C 0.61 -0.04 0.56
C -0.24 -0.13 1.69
F 0.20 -0.38 2.91
N -1.50 0.05 1.40
C -1.49 -0.33 0.07
C -2.32 0.42 -0.91
H 3.64 -0.73 -0.30
H 2.91 0.89 -0.24
H 2.33 -0.31 -1.42
H 0.53 0.86 -0.03
H -1.24 -1.36 -0.14
H -2.16 1.49 -0.82
H -3.38 0.22 -0.71
H -2.10 0.11 -1.93

16
product, 1.7 kcal/mol relative to the reactant
C 3.28 -0.38 0.02
O 2.17 -0.88 0.73
C 0.99 -0.36 0.29
C 0.03 0.02 1.13
F 0.22 -0.02 2.45
N -1.20 0.57 0.79
C -1.85 0.03 -0.16
C -3.12 0.61 -0.67
H 4.16 -0.91 0.38
H 3.41 0.69 0.19
H 3.17 -0.56 -1.06
H 0.85 -0.26 -0.78
H -1.49 -0.90 -0.63
H -3.35 1.53 -0.13
H -3.94 -0.10 -0.55
H -3.03 0.83 -1.74

Changing bonds at start, saddle and product (Å; atoms numbered as listed): C3–C7 1.56, 2.17, 2.91